[3+2] cycloaddition, calculated barrier and reaction energy (gas phase, electronic energies; relative to separate molecules)

(barrier, reaction energy; eV)
O/C=C\NS.OC=C=CS | O/C=C1\[CH-][SH+]C(O)C1NS | 0.96 ± 0.03 | -0.17 ± 0.03
C=[O+][O-].CC(=O)OC(C)=O | CC(=O)OC1(C)OCOO1 | -0.33 ± 0.02 | -2.11 ± 0.02
C=[O+][O-].FCOc1ccccc1 | FCOC1=CC=C[C@H]2OOC[C@@H]12 | 0.26 ± 0.04 | -1.50 ± 0.04
C=[N+]=[N-].CC(=O)OC(=O)CO | CC1(OC(=O)CO)N=NCO1 | 0.82 ± 0.03 | -0.84 ± 0.03
C=CN(C)NC.N=CC=O | CN[N+]1(C)[CH-]COC1C=N | 1.77 ± 0.03 | 1.53 ± 0.03
C#[N+][O-].COCCC(=O)OC(C)=O | COCCC(=O)OC1(C)OC=NO1 | 0.77 ± 0.04 | -1.40 ± 0.04